Computed activation energies (gas phase, electronic energies; relative to separate molecules; closed-shell steps only; machine-learned potential)

reactant: [O-]/C=C\Cl
product: C=C=O.[Cl-]
barrier: 137 ± 1 kJ/mol

reactant: [O-]/C=C\Cl
product: O/[C-]=C\Cl
barrier: 283 ± 2 kJ/mol

reactant: [O-]/C=C\Cl
product: [H][H].[O-]C#CCl
barrier: 298 ± 1 kJ/mol

reactant: [O-]/C=C\Cl
product: O/C=[C-]\Cl
barrier: 382 ± 2 kJ/mol

---

reactant: CCC1SC=C1O
product: CC/C=C(\O)C=S
barrier: 113 ± 2 kJ/mol

reactant: CCC1SC=C1O
product: C=C.OC1=CSC1
barrier: 264 ± 2 kJ/mol

reactant: CCC1SC=C1O
product: CCCSC=C=O
barrier: 340 ± 2 kJ/mol

---

reactant: CO[C@@H]1C[C@H]1C(C)C
product: COCCC=C(C)C
barrier: 280 ± 1 kJ/mol

reactant: CO[C@@H]1C[C@H]1C(C)C
product: COC/C=C/C(C)C
barrier: 296 ± 1 kJ/mol

reactant: CO[C@@H]1C[C@H]1C(C)C
product: CO/C=C/CC(C)C
barrier: 306 ± 8 kJ/mol

reactant: CO[C@@H]1C[C@H]1C(C)C
product: CO/C(C)=C/C(C)C
barrier: 308 ± 8 kJ/mol

reactant: CO[C@@H]1C[C@H]1C(C)C
product: CO/C=C(/C)C(C)C
barrier: 320 ± 1 kJ/mol

reactant: CO[C@@H]1C[C@H]1C(C)C
product: CCC(C=O)C(C)C
barrier: 323 ± 8 kJ/mol

---

reactant: C=C(S)C#COCO
product: C=C(S)C=C=O.C=O
barrier: 104 ± 2 kJ/mol

reactant: C=C(S)C#COCO
product: C=C(S)C(=C=O)CO
barrier: 185 ± 2 kJ/mol

reactant: C=C(S)C#COCO
product: C=C(S)C#CO.C=O
barrier: 193 ± 2 kJ/mol

reactant: C=C(S)C#COCO
product: C=C=C=C(S)OCO
barrier: 234 ± 2 kJ/mol

reactant: C=C(S)C#COCO
product: CC(S)=C=C1OC1O
barrier: 306 ± 2 kJ/mol

---

reactant: [O-]/C=C/c1ccncc1
product: OC=C=C1C=C[N-]C=C1
barrier: 267 ± 3 kJ/mol

reactant: [O-]/C=C/c1ccncc1
product: O/[C-]=C/c1ccncc1
barrier: 305 ± 3 kJ/mol

reactant: [O-]/C=C/c1ccncc1
product: O/C=C/C1=C=C[N-]C=C1
barrier: 390 ± 3 kJ/mol

---

reactant: C#CN=C=C=O.C1=C2OCC2=NN1
product: C#C/N=C1\C(=O)[C@@H]2NN=C3CO[C@@]312
barrier: 30 ± 4 kJ/mol